Ring closure (ring of 6), calculated barrier and reaction energy (gas phase, no zero-point energy; closed-shell steps only)

barrier, reaction energy in kJ/mol
C=COC(=C)C#CC#CC=O → C=COC1=C=C=C=C(C=O)C1: 271 ± 2, 195 ± 2
CC#C/N=C\C=N → CC1=C=NC=CN1: 140 ± 2, 11 ± 2
N=C([O-])Cc1ccccc1 → O=C1CC2=CC(C=C[CH-]2)N1: 284 ± 3, 276 ± 3
C#C/C(C)=N\C#CC=C → C=CC1=C=NC(C)=C=C1: 92 ± 3, -13 ± 9